Lowest calculated barriers found (gas phase, no zero-point energy; relative to separate molecules; from a machine-learned potential)

Start: N#C/C=C\CCl.Oc1ccccc1
* N#C[C@H](CCCl)[C@@H]1C=CC=CC1=O, reaction energy -21 ± 4 kJ/mol, activation energy 155 ± 4 kJ/mol
* OC1=CC=C[C@H]2N=C=C[C@H](CCl)[C@@H]12, reaction energy 191 ± 4 kJ/mol, activation energy 239 ± 4 kJ/mol
* OC1=CC=C[C@H]2N=C=C[C@@H](CCl)[C@@H]12, reaction energy 200 ± 4 kJ/mol, activation energy 241 ± 4 kJ/mol

---

Start: Br.ClC/C=C/Cc1ccccc1
* ClC/C=C/CC1=CC=CCC1Br, reaction energy 46 ± 4 kJ/mol, activation energy 170 ± 4 kJ/mol
* ClC/C=C/CC1=CC=CC(Br)C1, reaction energy 47 ± 4 kJ/mol, activation energy 172 ± 4 kJ/mol

---

Start: BC.O=[N+]([O-])/C=C/CCl
* CBO/[N+]([O-])=C\CCCl, reaction energy -221 ± 3 kJ/mol, activation energy 35 ± 3 kJ/mol
* C[BH2-]O[N+](=O)/C=C/CCl, reaction energy -36 ± 3 kJ/mol, activation energy 159 ± 9 kJ/mol
* C[BH2-]O[N+](O)=C=CCCl, reaction energy 86 ± 3 kJ/mol, activation energy 249 ± 3 kJ/mol